Computed reactions, easiest found (gas phase, electronic energies; relative to separate molecules; products apart, ions in contact; closed-shell steps only)

CC(N)N(C[SiH3])CCl

| product | reaction energy (kcal/mol) | barrier (kcal/mol) | kind |
|---|---|---|---|
| C=NC[SiH3].CC=[NH2+].[Cl-] | 19.4 ± 0.6 | 26.1 ± 0.6 |  |
| CC(N)N(C)C[SiH2]Cl | -38.9 ± 0.6 | 32.0 ± 0.6 |  |
| CC=N.[SiH3]CNCCl | 16.9 ± 0.6 | 63.0 ± 0.6 |  |
| C=CN(C[SiH3])CCl.N | 16.4 ± 0.6 | 75.6 ± 0.6 | loss of ammonia |

C/C(N)=C(/C)S

| product | reaction energy (kcal/mol) | barrier (kcal/mol) | kind |
|---|---|---|---|
| C[C@H]1S[C@@]1(C)N | -1.8 ± 0.4 | 38.5 ± 0.4 |  |
| C=C(N)C(C)=S.[H][H] | 29.3 ± 0.4 | 56.4 ± 0.4 | loss of hydrogen |
| CC(=S)C(C)N | 1.1 ± 0.4 | 58.8 ± 0.4 | [1,3] hydrogen shift |
| C=C(S)C(C)=N.[H][H] | 30.6 ± 0.4 | 65.8 ± 0.4 | loss of hydrogen |
| C=C([NH3+])[C-](C)S | 53.5 ± 0.4 | 77.1 ± 0.4 | [1,3] hydrogen shift |
| C=C=C(C)N.S | 36.9 ± 0.4 | 86.1 ± 0.4 | loss of hydrogen sulfide |
| C.CC(N)=C=S | 28.0 ± 0.4 | 102.2 ± 0.5 | loss of methane |

C[C@H]1C[C@@](C)(S)CO1

| product | reaction energy (kcal/mol) | barrier (kcal/mol) | kind |
|---|---|---|---|
| C=CCC(C)(S)CO | 12.4 ± 0.6 | 66.7 ± 0.6 |  |
| C=C1COC(C)C1.S | 22.0 ± 0.6 | 69.8 ± 2.1 | loss of hydrogen sulfide |
| CC(=S)COC(C)C | 13.8 ± 0.6 | 77.6 ± 0.6 |  |
| C[C@H]1C[C@H](C)[O+]([S-])C1 | 45.3 ± 0.6 | 81.2 ± 2.1 |  |
| C/C=C/C(C)(S)CO | 9.3 ± 0.6 | 82.2 ± 0.6 |  |
| C/C=C\C(C)(S)CO | 13.2 ± 0.6 | 86.6 ± 0.6 |  |
| C[C@H]1C[C@@H](CS)CO1 | 2.3 ± 0.6 | 91.6 ± 0.6 |  |
| COC(C)CC(C)=S | 14.8 ± 0.6 | 106.2 ± 0.6 |  |

FC(F)(F)CS.[CH2-][S+](C)C

| product | reaction energy (kcal/mol) | barrier (kcal/mol) | kind |
|---|---|---|---|
| C[S+](C)C.FC(F)(F)C[S-] | -20.4 ± 0.7 | -5.4 ± 0.7 | hydrogen transfer between molecules |

CCC1(Cl)CCN1C

| product | reaction energy (kcal/mol) | barrier (kcal/mol) | kind |
|---|---|---|---|
| C/C=C1/CCN1C.Cl | 23.0 ± 0.6 | 22.9 ± 0.6 | loss of hydrogen chloride |
| CCC1=CCN1C.Cl | 27.7 ± 0.6 | 28.6 ± 0.6 | loss of hydrogen chloride |
| C=C(Cl)CC.C=NC | 21.1 ± 0.6 | 65.8 ± 2.1 | retro-[2+2] cycloaddition |

O/C=C\C=C1\C=CC=[S+]1

| product | reaction energy (kcal/mol) | barrier (kcal/mol) | kind |
|---|---|---|---|
| O=C/C=C\c1ccc[sH+]1 | 31.7 ± 0.7 | 34.6 ± 0.7 | hydrogen shift |
| O=CC/C=C1/C=CC=[S+]1 | 12.7 ± 0.7 | 58.8 ± 0.6 | [1,3] hydrogen shift |
| O[C]C/C=C1/C=CC=[S+]1 | 60.6 ± 0.7 | 88.9 ± 0.6 | [1,2] hydrogen shift |